Lowest calculated barriers found (electronic energies, gas phase; closed-shell steps only; ±0.6 kcal/mol)

C[C@@]1(O)C[C@H](C#CF)O1

| product | barrier (kcal/mol) | reaction energy (kcal/mol) | kind |
|---|---|---|---|
| CC(=O)CC(O)C#CF | 40.3 | -13.3 |  |

C=CNCC(C)=N

| product | barrier (kcal/mol) | reaction energy (kcal/mol) | kind |
|---|---|---|---|
| C/C=N/CC(C)=N | 63.1 | -5.5 | [1,3] hydrogen shift |
| CC1=NC(C)NC1 | 64.9 | -16.8 |  |
| C=CNCC(=C)N | 68.0 | 3.4 | [1,3] hydrogen shift |
| CC1CN=CCN1 | 80.0 | -8.1 |  |

CC1=C(Br)N(C)CC=N1

| product | barrier (kcal/mol) | reaction energy (kcal/mol) | kind |
|---|---|---|---|
| C=C/N=C(C)\C(Br)=N\C | 34.9 | 7.6 | ring opening |
| CC1N=C[CH-][N+](C)=C1Br | 41.0 | 16.0 | hydrogen shift |
| CC1=NC=CN(C)C1Br | 50.1 | -16.1 | [1,5] hydrogen shift |
| CC1=NC(C)CN=C1Br | 55.5 | -13.1 | [1,5] shift of a group |
| CC1=NCC=[N+](C)[C-]1Br | 60.2 | 16.2 | [1,2] hydrogen shift |